Calculated reaction energies (gas phase, no zero-point energy; products apart; closed-shell steps only; ±0.03 eV)

Start: C=NN1CC(SC)CC1=O

| product | reaction energy (eV) |
|---|---|
| C#N.CSC1CN=C(O)C1 | -0.10 |
| C#N.CSC1CNC(=O)C1 | -0.59 |
| C/N=[N+]1/CC(SC)C=C1[O-] | +1.56 |